[1,5] hydrogen shift, calculated (electronic energies, gas phase; closed-shell steps only; from a machine-learned potential)

barrier, reaction energy in kJ/mol
C=CC([O-])C(=O)CCC#N | C=CC(O)C(=O)C[CH-]C#N | 33 ± 3 | 20 ± 3
N/C=C1/COCC1=O | N=CC1=C(O)COC1 | 48 ± 2 | 32 ± 2
N=C=C1C(=O)CC(F)=C1S | N#CC1=C(O)CC(F)=C1S | 121 ± 3 | -50 ± 3
C1=CC2COC2=N1 | C1=NC2OCC2=C1 | 176 ± 2 | 35 ± 2
CC1=CCC(C)C=N1 | CC1=NCC(C)C=C1 | 185 ± 2 | -4 ± 2
C1=CC2COC2=N1 | C1=NC2=C(C1)CO2 | 193 ± 2 | 60 ± 2
C#CC(=C=CC)SC | C=C=C(C#CC)SC | 248 ± 2 | -12 ± 2
C[C@H]1C2=C(C=O)[C@H]21 | CC1C2=C1C2=CO | 299 ± 9 | 154 ± 1
C=NC1=NCC1[SiH3] | C/N=C1\N=CC1[SiH3] | 349 ± 2 | -6 ± 2
N#CC1=CNCC(Cl)C1 | N=C=C1C=NCC(Cl)C1 | 452 ± 3 | 103 ± 3